Calculated reactions, lowest barriers found (gas phase, no zero-point energy; products apart; closed-shell steps only)

{
  "reactant": "C[C@H]1C[C@H](O)OO1",
  "reactions_kcal_mol": [
    {
      "product": "CC(=O)O.CC=O",
      "reaction_energy": -60.6,
      "barrier": 39.7,
      "error": 0.3,
      "type": "loss of acetaldehyde"
    },
    {
      "product": "CC(O)CC(=O)O",
      "reaction_energy": -76.2,
      "barrier": 40.2,
      "error": 2.0
    },
    {
      "product": "CC(CC=O)OO",
      "reaction_energy": 8.6,
      "barrier": 43.0,
      "error": 0.3
    },
    {
      "product": "CC1C=COO1.O",
      "reaction_energy": 20.4,
      "barrier": 68.8,
      "error": 0.3,
      "type": "loss of water"
    }
  ]
}

{
  "reactant": "C=C(N)[C@H]1C[C@H](S)C1(O)O",
  "reactions_kcal_mol": [
    {
      "product": "C=C(N)[C@H]1C[C@H](S)C1=O.O",
      "reaction_energy": 10.6,
      "barrier": 46.6,
      "error": 0.7,
      "type": "loss of water"
    },
    {
      "product": "C=C(N)C(C)C(O)(O)C=S",
      "reaction_energy": -0.3,
      "barrier": 65.5,
      "error": 0.7
    },
    {
      "product": "C=C(N)C1=C(O)C(S)C1.O",
      "reaction_energy": 18.9,
      "barrier": 68.4,
      "error": 0.7,
      "type": "loss of water"
    },
    {
      "product": "C=C(N)C(CCS)C(=O)O",
      "reaction_energy": -22.7,
      "barrier": 69.8,
      "error": 0.8
    },
    {
      "product": "C=C(N)C1CC(S)=C1O.O",
      "reaction_energy": 21.4,
      "barrier": 71.3,
      "error": 0.7,
      "type": "loss of water"
    }
  ]
}

{
  "reactant": "N=CC(C#CCl)(CO)NN",
  "reactions_kcal_mol": [
    {
      "product": "N=CC(=C=CCl)CO.N=N",
      "reaction_energy": 11.5,
      "barrier": 40.4,
      "error": 0.7
    },
    {
      "product": "C=O.N/C=C(/C#CCl)NN",
      "reaction_energy": 14.2,
      "barrier": 40.6,
      "error": 0.7,
      "type": "loss of formaldehyde"
    },
    {
      "product": "C=O.N=CC(=C=CCl)NN",
      "reaction_energy": 9.6,
      "barrier": 41.6,
      "error": 0.7,
      "type": "loss of formaldehyde"
    },
    {
      "product": "N=CC1(NN)CO/C1=C/Cl",
      "reaction_energy": -13.0,
      "barrier": 75.4,
      "error": 0.7
    }
  ]
}